Calculated barriers (gas phase, electronic energies; closed-shell steps only; ±0.6 kcal/mol)

reactant: O=C1CC[C:3]1([C:2]#[N:1])[OH:4]
product: O=C1CC[C:3]1=[O:4].[NH+:1]#[C-:2]
bonds: broken C2–C3, O4–H5; formed N1–H5
barrier: 65.6 kcal/mol

reactant: N#C[C:1]1([OH:2])C[CH2:3][C:4]1=O
product: N#C[C:1](C[CH3:3])=[O:2].[O+]#[C-:4]
bonds: broken C1–C4, O2–H5, C3–C4; formed C3–H5
barrier: 73.9 kcal/mol

reactant: O=[C:4]1[C:2](O)(C#[N:1])C[CH2:3]1
product: O=[C:4]=[CH:3]C[C:2](O)=C=[NH:1]
bonds: broken C2–C4, C3–H5; formed N1–H5
barrier: 82.1 kcal/mol

reactant: N#C[C:1]1([OH:2])C(=O)C[CH2:3]1
product: N#C[C:1](C(=O)C[CH3:3])=[O:2]
bonds: broken C1–C3, O2–H4; formed C3–H4
barrier: 84.0 kcal/mol

reactant: N#CC1(O)C[CH2:1]C1=[O:2]
product: N#CC1(O)C[CH:1]=C1[OH:2]
bonds: broken C1–H3; formed O2–H3
barrier: 84.1 kcal/mol